Calculated reactions (electronic energies, gas phase; relative to the pair in contact; from a machine-learned potential)

Start: C1CS1.C=[N+]([O-])[O-]
1. O=[N+]([O-])CCC[S-]; barrier 11.7 ± 0.5 kcal/mol
2. C=[N+]([O-])OCC[S-]; barrier 14.1 ± 0.5 kcal/mol
3. C=C[S-].C=[N+]([O-])O; barrier 50.6 ± 2.1 kcal/mol

---

Start: C=[N+]([O-])[O-].COCOCCCl
1. C=[N+]([O-])OCCOCOC.[Cl-]; barrier 22.2 ± 0.8 kcal/mol
2. C=COCOC.C[N+](=O)[O-].[Cl-]; barrier 36.1 ± 0.8 kcal/mol
3. C=[N+]([O-])OC.[O-]COCCCl; barrier 38.7 ± 0.8 kcal/mol
4. C=[N+]([O-])OCCCl.COC[O-]; barrier 40.4 ± 0.8 kcal/mol

---

Start: C=[N+]([O-])[O-].CCF
1. CCC[N+](=O)[O-].[F-]; barrier 29.9 ± 0.5 kcal/mol
2. C=[N+]([O-])OCC.[F-]; barrier 31.6 ± 0.5 kcal/mol
3. C=C.C[N+](=O)[O-].[F-]; barrier 35.1 ± 0.5 kcal/mol
4. C=C.C=[N+]([O-])[O-].F; barrier 41.5 ± 0.5 kcal/mol